Lowest calculated barriers found (gas phase, electronic energies; reactants and products apart; closed-shell steps only; from a machine-learned potential)

Reactant: CNC1COCCO1
Product: C/N=C/COCCO
Barrier: 230 ± 2 kJ/mol
Reaction energy: +32 ± 2 kJ/mol

Reactant: CNC1COCCO1
Product: CN/C=C\OCCO
Barrier: 269 ± 2 kJ/mol
Reaction energy: +51 ± 2 kJ/mol

Reactant: CNC1COCCO1
Product: CN/C=C/OCCO
Barrier: 269 ± 2 kJ/mol
Reaction energy: +53 ± 2 kJ/mol

Reactant: CNC1COCCO1
Product: CNCCOCC=O
Barrier: 304 ± 2 kJ/mol
Reaction energy: +29 ± 2 kJ/mol

Reactant: CNC1COCCO1
Product: CCOCC(=O)NC
Barrier: 391 ± 9 kJ/mol
Reaction energy: -99 ± 2 kJ/mol

Reactant: CNC1COCCO1
Product: CN[C@H]1CO[C@@H](C)O1
Barrier: 397 ± 2 kJ/mol
Reaction energy: -32 ± 2 kJ/mol

Reactant: CNC1COCCO1
Product: C/N=C/OCCOC
Barrier: 430 ± 2 kJ/mol
Reaction energy: +27 ± 2 kJ/mol

* * *

Reactant: C1=CNOCC1.O=C(O)CCO
Product: O=C(CCO)OC1CCCON1
Barrier: 71 ± 4 kJ/mol
Reaction energy: -84 ± 4 kJ/mol

* * *

Reactant: CC1=C=CNC/C1=C(/C)N
Product: C=C(C(C)=[NH2+])C(C)=C=C[NH-]
Barrier: 154 ± 3 kJ/mol
Reaction energy: +125 ± 9 kJ/mol

Reactant: CC1=C=CNC/C1=C(/C)N
Product: CC1=C=C[NH2+]C/C1=C(/C)[NH-]
Barrier: 184 ± 3 kJ/mol
Reaction energy: +83 ± 3 kJ/mol

Reactant: CC1=C=CNC/C1=C(/C)N
Product: C=C(N)C12CNCC1=C2C
Barrier: 243 ± 3 kJ/mol
Reaction energy: +49 ± 3 kJ/mol

Reactant: CC1=C=CNC/C1=C(/C)N
Product: C=C(N)C1=C(C)C=CNC1
Barrier: 269 ± 4 kJ/mol
Reaction energy: -175 ± 3 kJ/mol

Reactant: CC1=C=CNC/C1=C(/C)N
Product: CC1=CC=NC/C1=C(/C)N
Barrier: 329 ± 3 kJ/mol
Reaction energy: -188 ± 3 kJ/mol

* * *

Reactant: CC1(CS)CCCC1=O
Product: C=S.CC1=C(O)CCC1
Barrier: 181 ± 3 kJ/mol
Reaction energy: +166 ± 3 kJ/mol

Reactant: CC1(CS)CCCC1=O
Product: C[C@]12CCC[C@@]1(O)SC2
Barrier: 195 ± 3 kJ/mol
Reaction energy: +25 ± 3 kJ/mol

Reactant: CC1(CS)CCCC1=O
Product: CC1(CS)CCC=C1O
Barrier: 320 ± 3 kJ/mol
Reaction energy: +49 ± 3 kJ/mol

Reactant: CC1(CS)CCCC1=O
Product: CC1CCCC(=O)SC1
Barrier: 329 ± 3 kJ/mol
Reaction energy: -5 ± 3 kJ/mol

Reactant: CC1(CS)CCCC1=O
Product: C[C@]12CCC[C@@H]1OSC2
Barrier: 339 ± 9 kJ/mol
Reaction energy: +103 ± 3 kJ/mol

Reactant: CC1(CS)CCCC1=O
Product: C=S.CC1CCCC1=O
Barrier: 341 ± 3 kJ/mol
Reaction energy: +123 ± 3 kJ/mol

Reactant: CC1(CS)CCCC1=O
Product: C=C(CS)CCCC=O
Barrier: 342 ± 3 kJ/mol
Reaction energy: +104 ± 3 kJ/mol

Reactant: CC1(CS)CCCC1=O
Product: CC(CS)CCC=C=O
Barrier: 353 ± 3 kJ/mol
Reaction energy: +110 ± 3 kJ/mol

Reactant: CC1(CS)CCCC1=O
Product: CCC1(S)CCCC1=O
Barrier: 376 ± 3 kJ/mol
Reaction energy: 0 ± 3 kJ/mol

* * *

Reactant: C=C[C@](C)(N)[C@](N)(O)F
Product: C=CC(C)(N)C(N)=O.F
Barrier: 86 ± 3 kJ/mol
Reaction energy: -8 ± 3 kJ/mol

Reactant: C=C[C@](C)(N)[C@](N)(O)F
Product: C=CC(C)(N)C(=N)O.F
Barrier: 149 ± 3 kJ/mol
Reaction energy: +48 ± 3 kJ/mol

Reactant: C=C[C@](C)(N)[C@](N)(O)F
Product: C=CC(C)(N)C(=O)F.N
Barrier: 169 ± 3 kJ/mol
Reaction energy: +36 ± 3 kJ/mol

Reactant: C=C[C@](C)(N)[C@](N)(O)F
Product: C/C=C(/C)N.N=C(O)F
Barrier: 240 ± 3 kJ/mol
Reaction energy: +54 ± 3 kJ/mol

Reactant: C=C[C@](C)(N)[C@](N)(O)F
Product: C=CC(C)(N)C(=N)F.O
Barrier: 260 ± 3 kJ/mol
Reaction energy: +73 ± 3 kJ/mol

Reactant: C=C[C@](C)(N)[C@](N)(O)F
Product: C[C@@H]1O[C@](N)(F)[C@@]1(C)N
Barrier: 268 ± 3 kJ/mol
Reaction energy: +14 ± 3 kJ/mol

* * *

Reactant: O=CC([O-])F
Product: O=[C-]C(O)F
Barrier: 176 ± 1 kJ/mol
Reaction energy: +135 ± 1 kJ/mol

* * *

Reactant: C/N=C(\CCP(C)S)SC
Product: CC/C(=N\C)SC.CP=S
Barrier: 260 ± 3 kJ/mol
Reaction energy: +77 ± 3 kJ/mol

Reactant: C/N=C(\CCP(C)S)SC
Product: C.C/N=C(\CCP=S)SC
Barrier: 325 ± 3 kJ/mol
Reaction energy: +60 ± 3 kJ/mol

Reactant: C/N=C(\CCP(C)S)SC
Product: CSC1CCP(C)SN1C
Barrier: 423 ± 9 kJ/mol
Reaction energy: +29 ± 3 kJ/mol

* * *

Reactant: Cl[C@]12O[C@H]1[SiH2]S2
Product: O=CC1(Cl)[SiH2]S1
Barrier: 149 ± 9 kJ/mol
Reaction energy: -72 ± 2 kJ/mol

Reactant: Cl[C@]12O[C@H]1[SiH2]S2
Product: O=C(Cl)C1[SiH2]S1
Barrier: 154 ± 2 kJ/mol
Reaction energy: -131 ± 2 kJ/mol

Reactant: Cl[C@]12O[C@H]1[SiH2]S2
Product: ClC1=CO[SiH2]S1
Barrier: 159 ± 2 kJ/mol
Reaction energy: -216 ± 2 kJ/mol

* * *

Reactant: CC(C)=C(C)/C(N)=C(\O)C=O
Product: C/C(=C(\N)C(=O)C=O)C(C)C
Barrier: 130 ± 3 kJ/mol
Reaction energy: +9 ± 3 kJ/mol

* * *

Reactant: CN1SC[C@H]2SC[C@]21C
Product: C=N[C@]1(C)CS[C@@H]1CS
Barrier: 260 ± 9 kJ/mol
Reaction energy: +6 ± 3 kJ/mol

Reactant: CN1SC[C@H]2SC[C@]21C
Product: CN[C@]1(C)CS[C@@H]1C=S
Barrier: 267 ± 3 kJ/mol
Reaction energy: +26 ± 3 kJ/mol

Reactant: CN1SC[C@H]2SC[C@]21C
Product: C=S.CC1=CCSN1C
Barrier: 279 ± 9 kJ/mol
Reaction energy: +122 ± 3 kJ/mol

Reactant: CN1SC[C@H]2SC[C@]21C
Product: C=C1CSC1CSNC
Barrier: 291 ± 3 kJ/mol
Reaction energy: +63 ± 3 kJ/mol

* * *

Reactant: C[C@H]1C[C@]2(ON)CC[C@@H](C2)S1
Product: C[C@H]1C[C@]2([NH2+][O-])CC[C@@H](C2)S1
Barrier: 283 ± 9 kJ/mol
Reaction energy: +63 ± 3 kJ/mol

* * *

Reactant: C=CC(S)CS
Product: C/C=C/S.C=S
Barrier: 177 ± 2 kJ/mol
Reaction energy: +107 ± 2 kJ/mol

Reactant: C=CC(S)CS
Product: SC/C=C/CS
Barrier: 213 ± 2 kJ/mol
Reaction energy: 0 ± 2 kJ/mol

Reactant: C=CC(S)CS
Product: C[C@H]1SC[C@@H]1S
Barrier: 218 ± 9 kJ/mol
Reaction energy: -23 ± 2 kJ/mol

Reactant: C=CC(S)CS
Product: C[C@H]1S[C@@H]1CS
Barrier: 229 ± 2 kJ/mol
Reaction energy: -30 ± 2 kJ/mol

Reactant: C=CC(S)CS
Product: C=C.S=CCS
Barrier: 237 ± 9 kJ/mol
Reaction energy: +102 ± 2 kJ/mol

Reactant: C=CC(S)CS
Product: SC1CCSC1
Barrier: 254 ± 9 kJ/mol
Reaction energy: -81 ± 2 kJ/mol

Reactant: C=CC(S)CS
Product: C=CC=S.CS
Barrier: 337 ± 2 kJ/mol
Reaction energy: +79 ± 2 kJ/mol